Partners for CN(C)CC=O: lowest computed barriers found (gas phase, no zero-point energy; relative to separate molecules; machine-learned potential, ±3 kJ/mol)

| partner | products | barrier (kJ/mol) | reaction energy (kJ/mol) |
|---|---|---|---|
| ozone | CN(C)C(C=O)OOO | 33 | -195 |
| formic acid | CN(C)CC(O)OC=O | 43 | -56 |
| pyrrole | CN(C)C[C@@H]1O[C@@H]2C=C[C@H]1N2 | 113 | 49 |
| isoprene | C=CC(=C)CC(O)CN(C)C | 148 | -67 |
| cyclopentadiene | CN(C)/C=C/OC1C=CCC1 | 152 | -21 |
| pyridine | CN(C)C[C@@H]1O[C@H]2C=C[C@@H]1N=C2 | 155 | 67 |